Easiest reactions found, calculated (gas phase, electronic energies; relative to separate molecules; from a machine-learned potential, ±0.7 kcal/mol)

**C#C[C@]1(C(=C)NC)O[C@@H]1S**
1. C=C=C(OC=S)C(=C)NC; Ea = 29.7 kcal/mol   ΔE -12.7 kcal/mol
2. C#CC(O)(C=S)C(=C)NC; Ea = 41.2 kcal/mol   ΔE -9.9 kcal/mol
3. C=C(NC)C1=C=COC1S; Ea = 58.9 kcal/mol   ΔE 9.3 kcal/mol

**CC1=C(Cl)ON1.O=CCC1CC1**
1. C=C1NO[C@]1(Cl)[C@@H](O)CC1CC1; Ea = 28.3 kcal/mol   ΔE -20.8 kcal/mol
2. C=C1NO[C@]1(Cl)[C@H](O)CC1CC1; Ea = 32.5 kcal/mol   ΔE -21.4 kcal/mol
3. C=C1NOC1(Cl)OCCC1CC1; Ea = 44.4 kcal/mol   ΔE -15.0 kcal/mol

**CN1OC(O)CN=C1Cl**
1. CN([O-])/C(Cl)=[NH+]\CC=O; Ea = 35.5 kcal/mol   ΔE 12.4 kcal/mol
2. CN(O)/C(Cl)=N\CC=O; Ea = 49.1 kcal/mol   ΔE 12.2 kcal/mol
3. CN(O)/C(Cl)=N\C=C\O; Ea = 66.0 kcal/mol   ΔE 17.0 kcal/mol